Loss of propene: 12 computed examples (electronic energies, gas phase; products apart, ions in contact; closed-shell steps only)

(barrier, reaction energy; kJ/mol)
- C=CCC=[NH2+] → C#[NH+].C=CC: 227 ± 1, +208 ± 2
- CC(C)C(=[NH2+])CCC(=O)O → C=CC.[NH2+]=CCCC(=O)O: 281 ± 3, +133 ± 3
- C=CCC1(C)CCOC1 → C=CC.CC1=COCC1: 242 ± 2, +79 ± 2
- C=CCC(C)=[NH2+] → C=CC.CC#[NH+]: 379 ± 2, +134 ± 2
- CC(=[NH2+])C(C)C → C=CC.CC=[NH2+]: 254 ± 2, +134 ± 2
- C=CCCC=[NH2+] → C=C=[NH2+].C=CC: 282 ± 2, +190 ± 2
- C=CCC(=[NH2+])[SiH3] → C=CC.[NH+]#C[SiH3]: 179 ± 2, +121 ± 2
- C=CCC(=[NH2+])Cc1ccc(F)cc1 → C=CC.[NH+]#CCc1ccc(F)cc1: 225 ± 4, +180 ± 4
- CCCC=[NH2+] → C=CC.C=[NH2+]: 190 ± 1, +131 ± 1
- C=CCN(C)C(=O)Cl → C=CC.C=NC(=O)Cl: 248 ± 2, +113 ± 2
- C=CCC1(C)CCOC1 → C=C1CCOC1.C=CC: 261 ± 2, +102 ± 2
- CC(C)CC(=[NH2+])C(F)F → C=C([NH3+])C(F)F.C=CC: 196 ± 3, +119 ± 3